Calculated reaction path (gas phase, no zero-point energy; ±0.7 kcal/mol)

CC(=O)CC1CCC(=O)N1 → C=C(C)O.O=C1CCC=N1

Reactant (Å):
O 2.95 -0.46 1.84
C 2.10 -0.65 1.00
N 0.74 -0.60 1.21
C -0.04 -0.66 -0.00
C 0.92 -1.36 -0.97
C 2.31 -0.98 -0.47
C -0.48 0.72 -0.50
C -1.44 1.34 0.50
C -2.89 1.36 0.13
O -1.04 1.75 1.57
H 0.40 -0.11 2.03
H -0.93 -1.28 0.16
H 0.74 -1.07 -2.01
H 0.78 -2.44 -0.90
H 2.70 -0.08 -0.95
H 3.06 -1.76 -0.58
H 0.39 1.36 -0.60
H -0.97 0.62 -1.47
H -3.22 0.36 -0.14
H -3.49 1.74 0.96
H -3.04 1.99 -0.75

Transition state (Å), 49.6 kcal/mol above it:
O 2.72 -0.30 1.84
C 1.95 -0.62 0.98
N 0.56 -0.77 1.16
C -0.01 -0.95 -0.04
C 0.99 -1.36 -1.10
C 2.31 -0.91 -0.48
C -0.50 0.98 -0.63
C -1.31 1.20 0.47
C -2.80 1.26 0.37
O -0.82 1.20 1.67
H -0.09 0.37 1.70
H -1.02 -1.35 -0.07
H 0.78 -0.93 -2.08
H 0.94 -2.44 -1.20
H 2.69 0.01 -0.92
H 3.10 -1.66 -0.53
H 0.54 1.27 -0.58
H -0.95 0.97 -1.61
H -3.23 0.40 0.87
H -3.15 2.15 0.89
H -3.14 1.30 -0.67

Product (Å), at 30.2 kcal/mol:
O 3.12 0.18 0.93
C 2.39 -0.60 0.39
N 0.96 -0.60 0.58
C 0.47 -1.53 -0.16
C 1.44 -2.34 -0.96
C 2.78 -1.72 -0.57
C -0.95 2.25 -0.22
C -1.83 1.59 0.54
C -3.30 1.84 0.56
O -1.49 0.59 1.40
H -0.54 0.39 1.31
H -0.60 -1.69 -0.18
H 1.21 -2.25 -2.03
H 1.36 -3.39 -0.71
H 3.32 -1.29 -1.41
H 3.44 -2.41 -0.06
H 0.11 2.04 -0.17
H -1.30 3.03 -0.88
H -3.84 0.94 0.28
H -3.61 2.12 1.56
H -3.56 2.64 -0.13

Changing bonds at start, saddle and product (Å; atoms numbered as listed): N3–H11 1.01, 1.42, 1.94; C4–C7 1.54, 2.08, 4.04; O10–H11 2.40, 1.10, 0.97